Calculated start, saddle point and product (gas phase, electronic energies; from a machine-learned potential, ±3 kJ/mol)

C#CC(=C)/C=C\N(C)C → C#C/C(=C/C=N/C)CC ([1,5] shift of a group)

Reactant (Å):
C 1.818 -0.860 -0.847
C 1.321 0.368 -1.079
C -0.106 0.655 -1.264
C -1.177 0.136 -0.624
C 2.215 1.479 -1.257
C 2.934 2.436 -1.415
N -1.246 -0.663 0.498
C -0.228 -0.517 1.522
C -2.583 -0.885 1.020
H 2.882 -1.020 -0.753
H 1.158 -1.712 -0.777
H -0.336 1.344 -2.065
H -2.149 0.384 -1.036
H 3.578 3.269 -1.558
H 0.039 0.535 1.662
H -0.619 -0.911 2.456
H 0.684 -1.057 1.275
H -2.934 -0.049 1.634
H -3.277 -1.030 0.196
H -2.589 -1.787 1.628

Transition state (Å), 247 kJ/mol above it:
C 1.399 -0.710 -0.456
C 1.056 0.489 -1.066
C -0.275 0.884 -1.299
C -1.345 0.259 -0.676
C 2.096 1.436 -1.360
C 2.969 2.231 -1.608
N -1.223 -0.860 0.033
C 0.267 -0.436 1.565
C -2.425 -1.212 0.778
H 2.443 -0.878 -0.223
H 0.744 -1.558 -0.506
H -0.456 1.815 -1.815
H -2.310 0.768 -0.703
H 3.739 2.928 -1.829
H 0.177 0.641 1.529
H -0.497 -0.935 2.144
H 1.256 -0.784 1.829
H -2.843 -0.373 1.344
H -3.182 -1.564 0.076
H -2.205 -2.026 1.464

Product (Å), at -59 kJ/mol:
C 1.288 -0.575 -0.259
C 0.744 0.750 -0.717
C -0.563 1.089 -0.772
C -1.709 0.258 -0.410
C 1.717 1.727 -1.105
C 2.574 2.519 -1.417
N -1.647 -0.781 0.326
C 1.673 -0.533 1.219
C -2.894 -1.476 0.570
H 2.166 -0.812 -0.861
H 0.534 -1.342 -0.412
H -0.812 2.075 -1.143
H -2.673 0.599 -0.806
H 3.316 3.224 -1.695
H 2.420 0.239 1.404
H 0.794 -0.324 1.826
H 2.085 -1.491 1.530
H -3.756 -0.995 0.094
H -2.811 -2.498 0.201
H -3.064 -1.534 1.644

Bond lengths, start to saddle to product (Å; atoms in order): N7–C8 1.45, 2.18, 3.45; C1–C8 3.15, 2.33, 1.53


CO/C(F)=C/CF → C=CC(F)(F)OC ([1,3] shift of a group)

Reactant (Å):
C -1.656 -1.818 -0.157
O -1.214 -0.598 -0.767
C -0.048 -0.134 -0.326
F 0.889 -1.085 -0.214
C 0.219 1.144 -0.076
C 1.574 1.628 0.285
F 1.592 2.057 1.614
H -2.666 -1.973 -0.516
H -1.657 -1.717 0.927
H -1.021 -2.648 -0.452
H -0.598 1.842 -0.157
H 1.863 2.484 -0.320
H 2.316 0.842 0.184

Transition state (Å), 210 kJ/mol above it:
C -1.428 -1.621 0.293
O -1.156 -0.508 -0.597
C 0.056 -0.091 -0.602
F 0.971 -1.005 -0.434
C 0.407 1.228 -0.893
C 1.426 1.590 -0.049
F 0.457 0.582 1.482
H -2.505 -1.720 0.291
H -1.045 -1.341 1.273
H -0.953 -2.523 -0.080
H -0.404 1.901 -1.114
H 1.552 2.624 0.232
H 2.214 0.910 0.220

Product (Å), at -60 kJ/mol:
C -1.472 -1.709 0.127
O -1.030 -0.413 -0.293
C 0.061 0.055 0.351
F 1.098 -0.818 0.248
C 0.422 1.404 -0.182
C 1.621 1.689 -0.676
F -0.183 0.141 1.695
H -2.383 -1.897 -0.430
H -1.681 -1.717 1.194
H -0.727 -2.462 -0.114
H -0.374 2.131 -0.132
H 1.842 2.678 -1.046
H 2.398 0.942 -0.720

Bond lengths, start to saddle to product (Å; atoms in order): C6–F7 1.40, 2.07, 3.36; C3–F7 3.35, 2.23, 1.37


C=CC(Cl)OC(=O)CO → O=C(CO)OC/C=C/Cl ([3,3] sigmatropic shift)

Reactant (Å):
C -0.478 -1.181 -2.475
C 0.529 -1.224 -1.605
C 0.286 -1.375 -0.146
O 0.751 -0.216 0.550
C -0.193 0.675 0.897
O -1.370 0.562 0.670
C 0.405 1.854 1.618
Cl 1.201 -2.746 0.512
O -0.581 2.796 1.932
H -0.299 -1.055 -3.532
H -1.504 -1.266 -2.144
H 1.562 -1.133 -1.912
H -0.762 -1.537 0.079
H 1.172 2.294 0.978
H 0.898 1.484 2.520
H -1.421 2.423 1.640

Transition state (Å), 183 kJ/mol above it:
C -0.891 -0.736 -1.581
C 0.373 -1.225 -1.347
C 0.495 -1.981 -0.193
O 0.140 -0.588 1.250
C -0.247 0.519 0.782
O -1.127 0.667 -0.114
C 0.436 1.773 1.292
Cl 2.006 -2.552 0.332
O -0.156 2.943 0.788
H -1.078 -0.025 -2.371
H -1.750 -1.250 -1.180
H 1.250 -0.786 -1.800
H -0.345 -2.521 0.212
H 1.488 1.708 0.997
H 0.398 1.764 2.381
H -0.799 2.642 0.135

Product (Å), at 6 kJ/mol:
C -0.790 -0.621 -1.051
C 0.489 -1.346 -1.302
C 0.851 -2.377 -0.544
O -0.461 -0.304 1.562
C -0.366 0.673 0.868
O -0.534 0.676 -0.467
C 0.012 2.043 1.382
Cl 2.321 -3.237 -0.784
O -0.387 3.113 0.564
H -1.312 -0.402 -1.979
H -1.439 -1.184 -0.386
H 1.132 -1.001 -2.101
H 0.259 -2.739 0.283
H 1.097 2.025 1.531
H -0.454 2.168 2.356
H -0.224 2.863 -0.348

Changing bonds at start, saddle and product (Å; atoms numbered as listed): C3–O4 1.43, 2.04, 3.23; C1–O6 3.70, 2.04, 1.45